Calculated reactions, lowest barriers found (gas phase, electronic energies; products apart, ions in contact; closed-shell steps only)

Start: O=C(CO)CCF

| product | barrier (kcal/mol) | reaction energy (kcal/mol) |
|---|---|---|
| C=CC(=O)CO.F | 58.5 ± 0.5 | 11.8 ± 0.5 |
| F.O=C1CCOC1 | 63.2 ± 0.5 | 6.1 ± 0.5 |
| OC/C(O)=C/CF | 69.4 ± 0.5 | 11.1 ± 0.5 |
| O/C=C(/O)CCF | 72.1 ± 0.5 | 12.2 ± 0.5 |
| C=O.O=CCCF | 108.1 ± 0.5 | 26.5 ± 0.5 |
| O=C(O)CCCF | 109.3 ± 0.5 | -21.4 ± 0.5 |

* * *

Start: C=C1NCC(N)N1

| product | barrier (kcal/mol) | reaction energy (kcal/mol) |
|---|---|---|
| CC(=N)NCC=N | 48.6 ± 0.5 | -2.4 ± 0.5 |
| CC1=NC(N)CN1 | 59.3 ± 0.5 | -12.4 ± 0.5 |
| CC1=NCC(N)N1 | 60.2 ± 0.5 | -12.4 ± 0.5 |
| C=C(N)NCC=N | 63.6 ± 0.5 | 11.1 ± 0.5 |
| C=C1NC=CN1.N | 74.2 ± 0.5 | 14.2 ± 0.5 |

* * *

Start: CC/C(=C/C(C)O)C(C)C

| product | barrier (kcal/mol) | reaction energy (kcal/mol) |
|---|---|---|
| C=C/C=C(/CC)C(C)C.O | 67.0 ± 0.4 | 10.6 ± 0.4 |
| CC[C@@H](C(C)C)[C@H]1O[C@@H]1C | 74.4 ± 0.4 | 9.7 ± 0.4 |
| C.CCC(=C=CO)C(C)C | 122.5 ± 0.4 | 31.1 ± 0.4 |

* * *

Start: CS(=O)C(O)C(=O)CC(N)=O

| product | barrier (kcal/mol) | reaction energy (kcal/mol) |
|---|---|---|
| CS(=O)C(O)C(=O)CC(=N)O | 48.5 ± 0.8 | 13.9 ± 0.8 |
| C=C(O)C(O)S(C)=O.N=C=O | 50.8 ± 0.8 | 26.9 ± 0.8 |
| [CH2-][S+]1OC(O)(CC(N)=O)C1O | 53.9 ± 0.8 | 27.3 ± 0.8 |
| CS(=O)/C(O)=C(\O)CC(N)=O | 54.9 ± 0.8 | 6.4 ± 0.8 |
| [CH2-][S+](O)C(O)C(=O)CC(N)=O | 57.5 ± 0.8 | 33.1 ± 0.8 |
| C[S+](O)[CH-]O.NC(=O)C=C=O | 61.9 ± 0.8 | 61.9 ± 0.8 |

* * *

Start: C=C[C@@](C)(O)O[C@H](C)S

| product | barrier (kcal/mol) | reaction energy (kcal/mol) |
|---|---|---|
| C=CC(C)(O)O.CC=S | 39.9 ± 0.6 | 14.4 ± 0.6 |
| C=CC(C)=O.CC(O)S | 41.8 ± 0.6 | 7.1 ± 0.6 |
| C[C@H]1O[C@](C)(O)[C@@H](C)S1 | 47.1 ± 0.6 | -23.8 ± 0.6 |
| C[C@@H]1S[C@@H](C)O[C@]1(C)O | 54.0 ± 0.6 | -23.0 ± 0.6 |
| C[C@H]1O[C@](C)(O)CCS1 | 54.8 ± 2.1 | -23.8 ± 0.6 |
| C=CC(=C)OC(C)S.O | 67.6 ± 0.6 | 16.9 ± 0.6 |

* * *

Start: C=C(C)C(O)C(C)=O

| product | barrier (kcal/mol) | reaction energy (kcal/mol) |
|---|---|---|
| C=C1C[C@@](C)(O)[C@@H]1O | 64.1 ± 0.3 | 19.3 ± 0.3 |
| C=C(C)/C(O)=C(/C)O | 69.9 ± 0.3 | 11.2 ± 0.3 |
| C.C=C(C)C=O.[C-]#[O+] | 71.7 ± 0.4 | 15.5 ± 0.3 |
| C=C(C)C(O)C(=C)O | 74.0 ± 0.3 | 15.4 ± 0.3 |
| C/C(O)=C\O.C=C=C | 74.8 ± 0.3 | 54.2 ± 0.3 |
| C=C1CO[C@@H](C)[C@H]1O | 82.0 ± 2.0 | 10.8 ± 0.3 |
| C=C(C)C=O.CC=O | 97.0 ± 0.3 | 18.0 ± 0.3 |

* * *

Start: CC(=N)NOC(C)(N)C#N

| product | barrier (kcal/mol) | reaction energy (kcal/mol) |
|---|---|---|
| CC(=N)C#N.CC(=N)[NH2+][O-] | 36.9 ± 0.7 | 42.5 ± 0.7 |
| C/C(N)=N\OC(C)(N)C#N | 44.3 ± 0.7 | -8.0 ± 0.7 |
| CC(=N)N=O.CC(N)=C=N | 61.2 ± 0.7 | 58.6 ± 0.7 |
| CC1=NOC(C)(N)C(=N)N1 | 75.8 ± 0.7 | -16.0 ± 0.7 |

* * *

Start: CC(=O)[C@@H](C)C[C@@H](C)CO

| product | barrier (kcal/mol) | reaction energy (kcal/mol) |
|---|---|---|
| CCCC(C)COC(C)=O | 79.2 ± 0.4 | -11.9 ± 0.4 |

* * *

Start: C#CC1=C(F)C2=NC=CC21

| product | barrier (kcal/mol) | reaction energy (kcal/mol) |
|---|---|---|
| C#CC1=C(F)C12C=CC=N2 | 24.5 ± 0.7 | 6.2 ± 0.7 |
| C#CC1=CC=CN=C=C1F | 32.4 ± 0.7 | 11.6 ± 0.7 |
| C#CC1=C(F)C2N=CC=C12 | 40.4 ± 0.7 | 1.5 ± 0.7 |
| C#CC1=C(F)C2=C1CC=N2 | 56.0 ± 0.7 | 31.6 ± 0.7 |

* * *

Start: C=C1/C(=C\N)CCC1CCC

| product | barrier (kcal/mol) | reaction energy (kcal/mol) |
|---|---|---|
| CCCC1CCC(C=N)=C1C | 30.6 ± 0.8 | -4.8 ± 0.8 |

* * *

Start: CC1=NCOC12OCCC2=O

| product | barrier (kcal/mol) | reaction energy (kcal/mol) |
|---|---|---|
| C=N[C@@]1(C)O[C@@]12OCCC2=O | 54.0 ± 0.8 | 29.1 ± 0.8 |
| C=NC1(C)C(=O)CCOC1=O | 56.3 ± 0.8 | 0.5 ± 0.8 |
| Cc1ncoc1OCCC=O | 58.2 ± 0.8 | 9.9 ± 0.8 |
| Cc1ncoc1C(=O)CCO | 65.5 ± 0.8 | -7.2 ± 0.8 |
| CC1=NCOC12O/C2=C/CO | 71.8 ± 0.8 | 41.3 ± 0.8 |
| C[C-]1[NH+]=COC12OCCC2=O | 74.0 ± 0.8 | 43.1 ± 0.8 |

* * *

Start: C/C(=C/C=[SH+])OC(C)(C)C

| product | barrier (kcal/mol) | reaction energy (kcal/mol) |
|---|---|---|
| C.C=C(/C=C\S)[O+]=C(C)C | 81.5 ± 0.7 | 34.7 ± 0.7 |